Loss of ethanol: 4 computed examples (gas phase, no zero-point energy; products apart; closed-shell steps only; from a machine-learned potential, ±3 kJ/mol)

barrier, reaction energy in kJ/mol
CCOC(=O)CCS | CCO.O=C1CCS1 | 222 | 103
CNC(=C=NS)C(C)O | CCO.CN=C=C=NS | 505 | 158
CCO[C@@](N)(F)[C@@H](C)F | C/C(F)=C(\N)F.CCO | 327 | 139
CCO/C(N)=C(/C)C(C)C=O | CC(=C=N)C(C)C=O.CCO | 244 | 109